Isomers by computed energy, kcal/mol (gas phase, electronic energies; best shapes found; from a machine-learned potential)

C/C=C/C(C)=C(\C)C(=O)Cl  0.0
CO/C(Cl)=C1\C(C)=CC1C  37.5 ± 0.7
C/C=C/C(C)=C=C(Cl)OC  43.8 ± 0.7
COC(C)/C=C(/C)C#CCl  51.1 ± 0.7
COC#C/C(C)=C/C(C)Cl  51.9 ± 0.7
C=[O+][C-](Cl)/C=C(C)/C=C/C  68.2 ± 2.1